Lowest calculated barriers found (electronic energies, gas phase; products apart; closed-shell steps only; machine-learned potential)

Reactant: C=C(C)[SiH](Cl)Cl
Product: CC(C)=[Si](Cl)Cl
Barrier: 77 ± 1 kcal/mol
Reaction energy: 28 ± 1 kcal/mol

Reactant: C=C(C)[SiH](Cl)Cl
Product: CC1=C[SiH]1Cl.Cl
Barrier: 83 ± 1 kcal/mol
Reaction energy: 67 ± 1 kcal/mol

Reactant: C=C(C)[SiH](Cl)Cl
Product: C=C1C[SiH]1Cl.Cl
Barrier: 91 ± 1 kcal/mol
Reaction energy: 76 ± 1 kcal/mol

Reactant: C=C(C)[SiH](Cl)Cl
Product: C[C@@]1(Cl)C[Si@H]1Cl
Barrier: 92 ± 1 kcal/mol
Reaction energy: 51 ± 1 kcal/mol

Reactant: C#CCC1(C)CCC=CN1
Product: C#CCC(=C)C.C=CC=N
Barrier: 64 ± 1 kcal/mol
Reaction energy: 39 ± 1 kcal/mol

Reactant: C#CCC1(C)CCC=CN1
Product: C#CCC(=C)CCCC=N
Barrier: 70 ± 1 kcal/mol
Reaction energy: 19 ± 1 kcal/mol

Reactant: C#CCC1(C)CCC=CN1
Product: C=C1CC2(C)CCC=CN12
Barrier: 89 ± 1 kcal/mol
Reaction energy: -11 ± 1 kcal/mol

Reactant: C#CCC1(C)CCC=CN1
Product: C=C1C[C@@]2(C)CC[C@@H]1C=N2
Barrier: 100 ± 1 kcal/mol
Reaction energy: -31 ± 1 kcal/mol

Reactant: CCC(O)/C=C/CN
Product: C=C.NCC/C=C\O
Barrier: 63 ± 1 kcal/mol
Reaction energy: 20 ± 1 kcal/mol

Reactant: CCC(O)/C=C/CN
Product: CC[C@@H](O)C[C@@H]1CN1
Barrier: 79 ± 1 kcal/mol
Reaction energy: 8 ± 1 kcal/mol

Reactant: CCC(O)/C=C/CN
Product: C=CC(O)CC.C=N
Barrier: 79 ± 2 kcal/mol
Reaction energy: 23 ± 1 kcal/mol

Reactant: CCC(O)/C=C/CN
Product: CCC=C=CCN.O
Barrier: 80 ± 1 kcal/mol
Reaction energy: 24 ± 1 kcal/mol

Reactant: CCC(O)/C=C/CN
Product: CC/C=C/C=C\N.O
Barrier: 81 ± 1 kcal/mol
Reaction energy: 4 ± 1 kcal/mol

Reactant: CCC(O)/C=C/CN
Product: CC/C=C\C=C\N.O
Barrier: 85 ± 1 kcal/mol
Reaction energy: 5 ± 1 kcal/mol

Reactant: CCC(O)/C=C/CN
Product: C=CCN.CCC=O
Barrier: 87 ± 1 kcal/mol
Reaction energy: 15 ± 1 kcal/mol

Reactant: CCC(O)/C=C/CN
Product: CC.NC/C=C/C=O
Barrier: 89 ± 1 kcal/mol
Reaction energy: 10 ± 1 kcal/mol